Computed activation energies (electronic energies, gas phase; closed-shell steps only; machine-learned potential)

product, barrier (kJ/mol)

Start: C=C(C=O)C(C)C=S
C=C1C(C)=CSC1O	162 ± 2
C[C@H]1C2=CO[C@@H]1SC2	183 ± 2
C=C(C#[O+])C(C)C[S-]	207 ± 9  ([1,4] hydrogen shift)
C[C@H]1C(=S)[C@]1(C)C=O	245 ± 2
C[C@H]1C(=C=O)C[C@@H]1S	262 ± 2
C=C1COSC=C1C	314 ± 2

* * *

Start: CCC([SiH3])(CN)SC
CCC(=[SiH2])CN.CS	296 ± 2  (loss of methanethiol)
C=N.CCC([SiH3])SC	423 ± 2

* * *

Start: O[C@]12O[C@H]1OC[C@@H]2F
O=C1[C@@H](F)CO[C@H]1O	157 ± 2
O=C1[C@@H](F)CO[C@@H]1O	168 ± 3
O=C[C@@]1(O)OC[C@@H]1F	174 ± 3
O=C(O)[C@H]1OC[C@@H]1F	224 ± 2
F.O=C1[C@@H]2OC[C@H]1O2	228 ± 2  (loss of hydrogen fluoride)
OC1=C(F)COC1O	247 ± 2
F.O[C@@]12C=CO[C@@H]1O2	262 ± 2  (loss of hydrogen fluoride)

* * *

Start: CN=[N+]=NC(C)(C)C
CN=[N+]=NCC(C)C	129 ± 3
C/N=N/[NH+]1CC1(C)C	203 ± 3
C=N.C[C+](C)C.N#N	274 ± 9